Easiest reactions found, calculated (gas phase, electronic energies; products apart; closed-shell steps only; from a machine-learned potential)

product, barrier, reaction energy (kcal/mol)

CCC(=O)[C@]1(PBr)C[Si@H]1C
CCC1=C(PBr)C[SiH](C)O1	17.6 ± 0.7	-42.9 ± 0.7  ([1,3] shift of a group)
CC/C(O)=C(/C=[SiH]/C)PBr	49.5 ± 0.7	21.1 ± 0.7
C/C=C(\O)[C@]1(PBr)C[Si@H]1C	72.7 ± 0.7	14.2 ± 0.7  ([1,3] hydrogen shift)

O/N=C(\O)CCS
O.O=C=NCCS	40.6 ± 0.5	-26.5 ± 0.5  (loss of water)
C=C(O)NO.C=S	48.0 ± 0.5	48.4 ± 0.5
O=C(CCS)NO	54.2 ± 0.5	-1.6 ± 0.5
O.O/N=C1/CCS1	67.0 ± 0.5	18.6 ± 0.5  (loss of water)
ON/C(O)=C/CS	69.4 ± 0.5	19.9 ± 0.5  ([1,3] hydrogen shift)
OC1CCSN1O	86.4 ± 0.5	12.5 ± 0.5
CCS.O=C=NO	99.8 ± 0.5	28.1 ± 0.5

CC1=C(OC(F)=S)CC1
C=C(C)C(=C)OC(F)=S	39.0 ± 0.7	-9.1 ± 0.6  (ring opening)
C=C1CC[C@]12O[C@@]2(F)S	64.4 ± 2.1	15.3 ± 0.6
C=C1CCC1=O.FC=S	66.2 ± 0.6	14.2 ± 0.6
CC1(C(=O)C(F)=S)CC1	68.3 ± 0.7	-7.3 ± 0.6

C/C=N\C(=O)C=N
C=C/N=C(\O)C=N	35.8 ± 0.5	8.0 ± 0.5  ([1,5] hydrogen shift)

BC1(CCl)CCC1=O
BOC1=C(CCl)CC1	12.4 ± 0.6	-16.3 ± 0.6  ([1,3] shift of a group)
BCl.C=C1CCC1=O	16.5 ± 0.6	-0.6 ± 0.6
BC(=C=O)CCl.C=C	42.6 ± 0.6	13.2 ± 0.6  (retro-[2+2] cycloaddition)

C[C@H]1OC[C@H]2CC[C@]1(C)S2
C=C[C@]1(C)CC[C@H](CO)S1	69.2 ± 0.7	12.0 ± 0.7
C[C@H]1OC=CCC[C@]1(C)S	75.0 ± 2.1	16.4 ± 0.7
C[C-]1CCC2COC(C)[S+]12	77.7 ± 2.1	56.2 ± 0.7  ([1,2] shift of a group)
C=C1CC[C@@H](S)CO[C@@H]1C	78.0 ± 0.7	18.5 ± 0.7
C[C@H]1OCC=CC[C@]1(C)S	80.0 ± 0.7	20.4 ± 0.7
C[C@H]1[OH+][CH-][C@H]2CC[C@]1(C)S2	96.9 ± 0.7	81.0 ± 0.7  ([1,2] hydrogen shift)
C[C@H]1OC[C@H]2CC[C@@H]1CS2	97.4 ± 0.8	5.3 ± 0.7
CC[C@]1(C)SC=CO[C@@H]1C	120.4 ± 0.8	12.2 ± 0.7